[1,3] hydrogen shift, calculated barrier (electronic energies, gas phase; closed-shell steps only; ±0.6 kcal/mol)

(barrier; kcal/mol)
CCC([SiH2]O)C(C)=S → CC/C([SiH2]O)=C(\C)S: 54.6
C=C(S)C(C)(N)CC → CCC(C)(N)C(C)=S: 56.4
CC(C)(CO)CN=O → CC(C)(/C=N/O)CO: 60.8
N=CC[SiH2]CN → N/C=C\[SiH2]CN: 62.2
C=C[C@@H]1[C@@H]2[C@H]1[C@H]2S(C)(=O)=O → C=CC1C2C1C2S(=C)(=O)O: 63.0
O=[N+]([O-])[C@@H]1[C@@H]2[C@@H](CF)[C@@H]21 → [O-]/[N+](O)=C1/[C@@H]2[C@@H](CF)[C@H]12: 65.5
CC[C@H]1[C@@H]2[C@H](CC(C)=O)[C@H]12 → C=C(O)C[C@H]1[C@H]2[C@H](CC)[C@@H]12: 68.2
CNC[C@@H](F)[C@H](C)N → CNC[C-](F)C(C)[NH3+]: 69.4
C=C(/C=C(/C)PCC)CCl → C=C(CCl)C/C(C)=P\CC: 73.7
NC(=O)[C@@H]1[C@@H]2C[C@@H]21 → N/C(O)=C1/[C@H]2C[C@@H]12: 74.1